Calculated reactions and barriers (electronic energies, gas phase; products apart; closed-shell steps only; from a machine-learned potential)

reactant: ClC(C1=CC1)C(/N=N\[CH3:1])=[S:2]
product: ClC(C1=CC1)/C(=N/N=[CH2:1])[SH:2]
bonds: broken C1–H3; formed S2–H3
barrier: 22.2 ± 0.8 kcal/mol
reaction energy: -17.2 ± 0.7 kcal/mol

reactant: ClC(C1=CC1)[C:3](/[N:2]=N\[CH3:1])=[S:4]
product: Cl[C@@H](C1=CC1)[C@@H:3]1[N:2](N=[CH2:1])[S:4]1
bonds: broken C1–H5; formed N2–S4, C3–H5
barrier: 44.8 ± 0.7 kcal/mol
reaction energy: +4.5 ± 0.7 kcal/mol


reactant: CC(C)(N)C[C:2](C(C)(C)[NH2:3])=[CH2:1]
product: CC(C)(N)C[C:2]1([CH3:1])C(C)(C)[NH:3]1
bonds: broken N3–H4; formed C1–H4, C2–N3
barrier: 78.8 ± 2.1 kcal/mol
reaction energy: +7.8 ± 0.8 kcal/mol

reactant: C=C(C(C)(C)N)[CH2:1][C:2](C)(C)[NH2:3]
product: C=C(C(C)(C)N)[CH3:1].C[C:2](C)=[NH:3]
bonds: broken C1–C2, N3–H4; formed C1–H4
barrier: 96.9 ± 0.8 kcal/mol
reaction energy: +14.2 ± 0.8 kcal/mol